Calculated reactions, lowest barriers found (gas phase, no zero-point energy; relative to separate molecules)

# CC(S)=C=C=O
* CC(=S)C=C=O, energy change -18.0 ± 0.4 kcal/mol, barrier 25.9 ± 0.4 kcal/mol
* CC(=S)C#CO, energy change +17.5 ± 0.4 kcal/mol, barrier 46.6 ± 0.4 kcal/mol
* C=C(S)C=C=O, energy change -8.4 ± 0.4 kcal/mol, barrier 62.4 ± 0.4 kcal/mol

# C=COC.Cc1ccc(CC#N)cc1
* CO[C@H]1C[C@H]2C=C(C)[C@@H]1C=C2CC#N, energy change +0.6 ± 1.0 kcal/mol, barrier 37.3 ± 1.0 kcal/mol

# C1CS[SiH2]1.FC1=NOCN1
* F[C@H]1NCON1[Si@@H]1CCS1, energy change -40.9 ± 0.7 kcal/mol, barrier 31.1 ± 0.7 kcal/mol